Isomers by computed energy, kcal/mol (electronic energies, gas phase; best shapes found; from a machine-learned potential, ±0.6 kcal/mol)

CC/C(=C\Br)CC(=O)Cl < C=C(O)/C(=C\C)C(Cl)Br < CC[C@]1([C@H](Cl)Br)CC1=O
0, 18, 32

---

C=C/C(C)=N/C#N ≈ C=C/C(C)=N\C#N < CC1=CCN1C#N < C=C=CCN=C=N
0, 0, 20, 29

---

CCN(Br)C(C)=N < CC1(N)CN1CBr < CC(=N)CCNBr < C=C(N)CCNBr < CC1(N)CCN1Br
0, 1, 3, 5, 9

---

C/N=C1/CC(=O)NC1S < CN1C(=O)CC1(N)C=S < CN1C(=O)C=C1NCS < CN1C(=O)C[C@]12N[C@H]2S < CN1C(=O)C=C1C(N)S < C=N[C@]1(CC=O)N[C@H]1S
0, 16, 31, 32, 37, 47